Loss of acetaldehyde: 7 computed examples (electronic energies, gas phase; products apart; closed-shell steps only; machine-learned potential)

(barrier, reaction energy; kJ/mol)
- CC(O)NCP → CC=O.NCP: 170 ± 2, 57 ± 2
- CCOC(O)(C=O)C(C)=O → CC(=O)/C(O)=C/O.CC=O: 241 ± 2, 45 ± 2
- CC(=O)CC1=NC1 → C=C1C=N1.CC=O: 320 ± 2, 170 ± 2
- CCOC1=C(CC)CCC=N1 → CC=O.CCC1=C=NCCC1: 326 ± 3, 200 ± 3
- CCON[SiH2]OCC → CC=O.CCO[SiH2]N: 328 ± 2, -148 ± 2
- C=CCC(C)(C)OCC → C=CCC(C)C.CC=O: 374 ± 9, 27 ± 2
- C[C@@H](O)[C@@H]1CCO[C@@H]1N → CC=O.NC1CCCO1: 407 ± 3, 69 ± 3